Calculated reaction energies (gas phase, no zero-point energy; reactants and products apart; machine-learned potential, ±0.7 kcal/mol)

CO[CH2:1][S:2](=O)(=O)[Cl:3].[N+](#[CH:4])[O-:5]>>CO[CH2:1][O:5]/N=[CH:4]\[Cl:3].O=[S:2]=O
broken C1–S2, S2–Cl3; formed C1–O5, Cl3–C4
reaction energy -31 kcal/mol

COC[S:1](=O)(Cl)=[O:2].[N+](#[CH:3])[O-:4]>>COC[S:1]1(=O)(Cl)[O:2][CH:3]=N[O:4]1
formed S1–O4, O2–C3
reaction energy +7 kcal/mol

C#[N+:2][O-:3].CO[CH2:1]S(=O)(=O)Cl>>C#[N:2].CO[CH:1](S(=O)(=O)Cl)[OH:3]
broken C1–H4, N2–O3; formed C1–O3, H4–O3
reaction energy -54 kcal/mol